Calculated reactions (electronic energies, gas phase; closed-shell steps only)

reactant: CO[C@@H]1CC[C@@]12C[C@@H]2F
product: COC1CC/C(=C\F)C1
barrier: 3.04 ± 0.09 eV

---

reactant: NC1=NC(F)=C(F)ONC1S
product: NC1=N[C@@](F)(C(=O)F)N[C@@H]1S
barrier: 0.47 ± 0.04 eV

reactant: NC1=NC(F)=C(F)ONC1S
product: N[C@@]1(/N=C(/F)C(=O)F)N[C@H]1S
barrier: 0.59 ± 0.04 eV

reactant: NC1=NC(F)=C(F)ONC1S
product: N[C@@]1(/N=C(/F)C(=O)F)N[C@@H]1S
barrier: 0.86 ± 0.03 eV

reactant: NC1=NC(F)=C(F)ONC1S
product: NC1=C(S)NOC(F)C(F)=N1
barrier: 1.56 ± 0.04 eV

reactant: NC1=NC(F)=C(F)ONC1S
product: NC1=CNOC(F)(S)C(F)=N1
barrier: 2.11 ± 0.03 eV

---

reactant: C=C=C(NC)N1CNC1N
product: C=C/C(=N\CNC=N)NC
barrier: 1.04 ± 0.03 eV

reactant: C=C=C(NC)N1CNC1N
product: C=C/C(=N/CNC=N)NC
barrier: 1.23 ± 0.03 eV

reactant: C=C=C(NC)N1CNC1N
product: C=C/C(=N\C/N=C\N)NC
barrier: 1.43 ± 0.03 eV

reactant: C=C=C(NC)N1CNC1N
product: C=C=C(N=C)NC.N=CN
barrier: 1.68 ± 0.03 eV

reactant: C=C=C(NC)N1CNC1N
product: C=C=C(/N=C/N)NC.C=N
barrier: 2.21 ± 0.03 eV

reactant: C=C=C(NC)N1CNC1N
product: C=C=C(NC)NCNC=N
barrier: 2.45 ± 0.03 eV